Calculated start, saddle point and product (electronic energies, gas phase; ±6 kJ/mol)

CC1=C(O)C(C)SC1 → C=C/C(O)=C(/C)CS

18
reactant, positions in Å
C -0.064 1.770 -1.739
C 0.314 0.819 -0.651
C -0.540 0.245 0.195
O -1.889 0.477 0.145
C -0.013 -0.689 1.243
C -0.612 -2.089 1.163
S 1.787 -0.704 0.968
C 1.748 0.456 -0.436
H 0.264 1.401 -2.712
H -1.142 1.911 -1.769
H 0.407 2.742 -1.585
H -2.320 -0.028 0.836
H -0.207 -0.270 2.235
H -0.454 -2.511 0.172
H -0.145 -2.742 1.898
H -1.684 -2.074 1.373
H 2.352 1.334 -0.196
H 2.182 -0.020 -1.317

18
transition state, 281 kJ/mol above the reactant
C -0.075 1.631 -1.620
C 0.229 0.611 -0.567
C -0.694 0.384 0.455
O -1.630 1.393 0.591
C -0.725 -0.685 1.333
C -0.326 -2.079 1.002
S 2.381 -0.697 0.864
C 1.639 0.153 -0.512
H 0.571 1.490 -2.486
H -1.114 1.583 -1.935
H 0.100 2.640 -1.236
H -2.374 1.049 1.089
H -1.350 -0.561 2.213
H 0.234 -2.137 0.075
H 0.267 -2.537 1.793
H -1.238 -2.674 0.879
H 2.254 1.021 -0.778
H 1.838 -0.561 -1.335

18
product, 90 kJ/mol relative to the reactant
C 0.598 2.026 -0.653
C 0.311 0.608 -0.260
C -0.897 0.233 0.192
O -1.869 1.196 0.371
C -1.316 -1.114 0.610
C -1.288 -2.200 -0.166
S 2.790 0.020 0.859
C 1.456 -0.350 -0.337
H 0.916 2.067 -1.697
H -0.272 2.661 -0.529
H 1.415 2.426 -0.052
H -2.723 0.761 0.399
H -1.729 -1.185 1.612
H -0.921 -2.153 -1.182
H 2.043 -0.156 1.954
H -1.631 -3.156 0.203
H 1.951 -0.278 -1.307
H 1.149 -1.380 -0.194

Bond lengths, start to saddle to product (Å; atoms in order): C5-S7 1.82, 3.14, 4.27; C6-H15 1.09, 1.09, 4.45; S7-H15 2.96, 2.95, 1.34